Partners for COCOCC(N)=O: lowest computed barriers found (electronic energies, gas phase; reactants and products apart; closed-shell steps only; from a machine-learned potential, ±0.7 kcal/mol)

| partner | products | barrier (kcal/mol) | reaction energy (kcal/mol) |
|---|---|---|---|
| hydrogen chloride | COCOCC(N)(O)Cl | 12 | 2 |
| formic acid | COCOCC(N)(O)OC=O | 17 | 7 |
| hydrogen fluoride | COCOCC(N)(O)F | 25 | 2 |
| diazomethane | N#N.[CH2-][O+](C)COCC(N)=O | 31 | 22 |
| methanethiol | COCOCC(=O)SC.N | 39 | 1 |
| silane | COCOCC(N)O[SiH3] | 42 | -24 |
| phosphine | COCOCC(N)(O)P | 50 | 7 |
| methyl vinyl ether | COCOCC(=O)NC(C)OC | 54 | -22 |
| 1,3-butadiene | C=C=CCC(N)(O)COCOC | 59 | 15 |